Easiest reactions found, calculated (gas phase, electronic energies; products apart, ions in contact; closed-shell steps only)

C/C(O)=[NH+]/CC(C)(O)O
→ CC(=O)C/[NH+]=C(/C)O.O: ΔE = 0.0 ± 0.6 kcal/mol; activation energy 38.2 ± 0.6 kcal/mol

CC1C(F)=CCC1(C)C
→ C[C@H]1[C@@H](F)[C@@H]2C[C@@]1(C)C2: ΔE = 8.4 ± 0.6 kcal/mol; activation energy 78.6 ± 2.1 kcal/mol
→ CC1(C)C[C@H]2[C@@H](F)[C@]21C: ΔE = 27.9 ± 0.6 kcal/mol; activation energy 81.3 ± 2.1 kcal/mol
→ C.CC1(C)C=CC(F)=C1: ΔE = 18.4 ± 0.6 kcal/mol; activation energy 81.4 ± 2.1 kcal/mol
→ C=C(C)C(C)/C(F)=C\C: ΔE = 16.2 ± 0.6 kcal/mol; activation energy 107.0 ± 0.6 kcal/mol

OCCSCC1=CC1O
→ O=C/C=C/CSCCO: ΔE = -39.8 ± 0.6 kcal/mol; activation energy 36.5 ± 0.6 kcal/mol
→ C=C(C=O)CSCCO: ΔE = -39.7 ± 0.6 kcal/mol; activation energy 37.0 ± 0.7 kcal/mol
→ C=CSCC1=CC1O.O: ΔE = 12.3 ± 0.6 kcal/mol; activation energy 70.5 ± 0.6 kcal/mol
→ C=O.CSCC1=CC1O: ΔE = 18.1 ± 0.6 kcal/mol; activation energy 93.6 ± 0.7 kcal/mol

C[C@H]1CON=C(O)[C@H]1O
→ C[C@H]1CONC(=O)[C@H]1O: ΔE = -6.4 ± 0.6 kcal/mol; activation energy 39.4 ± 0.6 kcal/mol
→ C[C@H]1CON[C@@]2(O)O[C@@H]12: ΔE = 21.3 ± 0.6 kcal/mol; activation energy 67.2 ± 0.7 kcal/mol
→ C=C(C)[C@H](O)[C@H](O)N=O: ΔE = 27.4 ± 0.6 kcal/mol; activation energy 91.8 ± 0.6 kcal/mol
→ CCCO/N=C(/O)C=O: ΔE = 13.3 ± 0.6 kcal/mol; activation energy 98.0 ± 0.7 kcal/mol